Loss of ammonia: 10 computed examples (electronic energies, gas phase; closed-shell steps only; ±3 kJ/mol)

(barrier; kJ/mol)
- N[C@@H]1CC[C@H]([SiH3])[C@@H]1O → N.O[C@@H]1C=CC[C@@H]1[SiH3]: 304
- CNC(C)(Cl)C(=N)N → CNC(C)(Cl)C#N.N: 276
- NC(CCCS)OCP → N.PCO/C=C/CCS: 323
- C=CCC(=C=CN)CC → C#C/C(=C/C=C)CC.N: 247
- CCCOCC(=O)N(C)N → C=NC(=O)COCCC.N: 290
- CC(N)OC#CC(C)(C)C → C=COC#CC(C)(C)C.N: 334
- CC(=O)CC(C)CSN → CC(=O)CC(C)C=S.N: 264
- CC(=C=NC(C)(C)Br)C(C)N → C=CC(C)=C=NC(C)(C)Br.N: 323
- CC(N)/C(F)=C/CCO → C=C/C(F)=C/CCO.N: 325
- N#CCCC(N)N → N.N#CCCC=N: 229